Lowest calculated barriers found (electronic energies, gas phase; reactants and products apart; closed-shell steps only)

{
  "reactant": "CCC/N=C(/CC)C(C)O",
  "reactions_kcal_mol": [
    {
      "product": "C=C.C=N[C@@H](CC)[C@@H](C)O",
      "barrier": 59.4,
      "reaction_energy": 25.2,
      "error": 0.7,
      "type": "loss of ethylene"
    },
    {
      "product": "C=CC.CCC(=N)C(C)O",
      "barrier": 70.6,
      "reaction_energy": 12.7,
      "error": 0.7,
      "type": "loss of propene"
    },
    {
      "product": "C=C/C(CC)=N\\CCC.O",
      "barrier": 71.0,
      "reaction_energy": 10.5,
      "error": 0.7,
      "type": "loss of water"
    },
    {
      "product": "C/C=C(CC)\\N=C\\CC.O",
      "barrier": 74.4,
      "reaction_energy": 6.7,
      "error": 0.7,
      "type": "loss of water"
    }
  ]
}

* * *

{
  "reactant": "COC(=O)SC(C)(C)Cl",
  "reactions_kcal_mol": [
    {
      "product": "C=C(C)SC(=O)OC.Cl",
      "barrier": 49.6,
      "reaction_energy": 18.2,
      "error": 0.7,
      "type": "loss of hydrogen chloride"
    },
    {
      "product": "C=C(C)Cl.COC(O)=S",
      "barrier": 54.3,
      "reaction_energy": 28.2,
      "error": 0.6
    },
    {
      "product": "C=C(C)Cl.COC(=O)S",
      "barrier": 65.2,
      "reaction_energy": 22.9,
      "error": 0.7
    },
    {
      "product": "C=O.CC(C)(Cl)S[C]O",
      "barrier": 98.4,
      "reaction_energy": 75.3,
      "error": 0.6,
      "type": "loss of formaldehyde"
    }
  ]
}

* * *

{
  "reactant": "C#CC(C)(OC)/C(N)=N\\C=C",
  "reactions_kcal_mol": [
    {
      "product": "C#C[C@@](C)(OC)[C@@]1(N)CC=N1",
      "barrier": 40.1,
      "reaction_energy": 11.1,
      "error": 0.8,
      "type": "ring closure (ring of 4)"
    },
    {
      "product": "C=C=C(C)/C(N)=N\\C=C.C=O",
      "barrier": 44.0,
      "reaction_energy": 4.3,
      "error": 0.8,
      "type": "loss of formaldehyde"
    },
    {
      "product": "C#C/C(OC)=C(N)/N=C/CC",
      "barrier": 77.0,
      "reaction_energy": -0.3,
      "error": 2.1,
      "type": "[1,5] shift of a group"
    }
  ]
}

* * *

{
  "reactant": "C[C@@H]1CNO[C@@]1(F)CN",
  "reactions_kcal_mol": [
    {
      "product": "CC1CNO/C1=C\\N.F",
      "barrier": 50.7,
      "reaction_energy": 19.1,
      "error": 0.6,
      "type": "loss of hydrogen fluoride"
    },
    {
      "product": "C=N.CC(CN)C(=O)F",
      "barrier": 55.5,
      "reaction_energy": -17.1,
      "error": 2.1
    },
    {
      "product": "CC1CNO/C1=C/N.F",
      "barrier": 58.2,
      "reaction_energy": 22.5,
      "error": 0.6,
      "type": "loss of hydrogen fluoride"
    },
    {
      "product": "C[C@H](C=N)[C@](O)(F)CN",
      "barrier": 71.5,
      "reaction_energy": -31.1,
      "error": 2.1
    },
    {
      "product": "C[C@@]1(F)CNO[C@@H]1CN",
      "barrier": 79.9,
      "reaction_energy": 8.0,
      "error": 0.7
    },
    {
      "product": "C/C(CNO)=C(/F)CN",
      "barrier": 90.5,
      "reaction_energy": 22.4,
      "error": 0.6
    },
    {
      "product": "C[C@@H]1CNO[C@](N)(F)C1",
      "barrier": 125.2,
      "reaction_energy": -7.8,
      "error": 2.1
    }
  ]
}

* * *

{
  "reactant": "CN(C=S)CN.CN[SiH](C)C",
  "reactions_kcal_mol": [
    {
      "product": "C.CN[SiH](C)NCN(C)C=S",
      "barrier": 52.9,
      "reaction_energy": -18.9,
      "error": 0.8
    },
    {
      "product": "CN([CH-][SH+]N(C)[SiH](C)C)CN",
      "barrier": 73.0,
      "reaction_energy": 55.8,
      "error": 0.8,
      "type": "addition"
    },
    {
      "product": "CN[Si](C)(C)CN(C=S)CN.[H][H]",
      "barrier": 74.2,
      "reaction_energy": 2.8,
      "error": 0.8
    }
  ]
}

* * *

{
  "reactant": "C/C=C/SC(=O)CO",
  "reactions_kcal_mol": [
    {
      "product": "CC[C@@H]1SC(=O)[C@@H]1O",
      "barrier": 60.8,
      "reaction_energy": -7.8,
      "error": 2.1
    },
    {
      "product": "CC1CSC(=O)CO1",
      "barrier": 65.2,
      "reaction_energy": -9.2,
      "error": 0.6
    },
    {
      "product": "C/C=C/SC=O.C=O",
      "barrier": 101.1,
      "reaction_energy": 24.7,
      "error": 0.6,
      "type": "loss of formaldehyde"
    }
  ]
}

* * *

{
  "reactant": "O=NC(=O)/N=C\\O",
  "reactions_kcal_mol": [
    {
      "product": "O=C/N=C(\\O)N=O",
      "barrier": 5.6,
      "reaction_energy": 2.3,
      "error": 2.1,
      "type": "[1,5] hydrogen shift"
    }
  ]
}

* * *

{
  "reactant": "O[C@@H]1C2=C([C@@H](F)S)O[C@H]21",
  "reactions_kcal_mol": [
    {
      "product": "O=C[C@H](O)C#C[C@@H](F)S",
      "barrier": 3.6,
      "reaction_energy": -58.9,
      "error": 2.1
    },
    {
      "product": "O[C@H]1C=[O+]C([C@@H](F)[S-])=C1",
      "barrier": 8.2,
      "reaction_energy": -31.5,
      "error": 2.1
    }
  ]
}

* * *

{
  "reactant": "CCN(N)CCl.O=C(C=S)CS",
  "reactions_kcal_mol": [
    {
      "product": "CCN(CCl)[NH2+]C([S-])C(=O)CS",
      "barrier": 4.5,
      "reaction_energy": -4.6,
      "error": 0.8,
      "type": "addition"
    }
  ]
}

* * *

{
  "reactant": "C=C(CN)CCC(C)[SiH2]C",
  "reactions_kcal_mol": [
    {
      "product": "C=CCCC(C)[SiH2]C.C=N",
      "barrier": 80.8,
      "reaction_energy": 24.2,
      "error": 2.1
    }
  ]
}

* * *

{
  "reactant": "COC(C)/N=C(\\C)SCS",
  "reactions_kcal_mol": [
    {
      "product": "C=S.COC(C)/N=C(\\C)S",
      "barrier": 48.6,
      "reaction_energy": 28.2,
      "error": 0.7
    },
    {
      "product": "C.C=C(/N=C\\OC)SCS",
      "barrier": 83.3,
      "reaction_energy": 22.5,
      "error": 0.7,
      "type": "loss of methane"
    }
  ]
}

* * *

{
  "reactant": "N=C1CC(=CS)C1",
  "reactions_kcal_mol": [
    {
      "product": "N[C@]12C[C@@]1(C=S)C2",
      "barrier": 39.9,
      "reaction_energy": 19.6,
      "error": 0.5
    },
    {
      "product": "C/C(=C/S)CC#N",
      "barrier": 81.5,
      "reaction_energy": -23.9,
      "error": 0.6
    },
    {
      "product": "C/C(=C\\S)CC#N",
      "barrier": 81.8,
      "reaction_energy": -24.0,
      "error": 0.6
    }
  ]
}